Easiest calculated reactions found for CBr, by partner (electronic energies, gas phase; relative to separate molecules; products apart, ions in contact; closed-shell steps only)

methylenetrimethylphosphorane: CP(C)(C)(C)CBr, barrier 114 ± 2 kJ/mol, ΔE -3 ± 2 kJ/mol
dimethylborane: CB(C)CBr.[H][H], barrier 119 ± 1 kJ/mol, ΔE 1 ± 2 kJ/mol
diazomethane: N#N.[CH2-][Br+]C, barrier 126 ± 2 kJ/mol, ΔE 79 ± 2 kJ/mol
hydrazine: C[NH2+]N.[Br-], barrier 215 ± 1 kJ/mol, ΔE -58 ± 1 kJ/mol
hydroxylamine: C[NH2+]O.[Br-], barrier 222 ± 1 kJ/mol, ΔE -61 ± 1 kJ/mol
N,N-dimethylvinylamine: CCC(Br)N(C)C, barrier 225 ± 2 kJ/mol, ΔE -119 ± 2 kJ/mol
ethanol: Br.CCOC, barrier 231 ± 2 kJ/mol, ΔE 23 ± 2 kJ/mol
hydrazoic acid: Br.C=NN=N, barrier 248 ± 9 kJ/mol, ΔE 71 ± 2 kJ/mol
water: Br.CO, barrier 250 ± 1 kJ/mol, ΔE 45 ± 1 kJ/mol
hydrogen fluoride: Br.CF, barrier 259 ± 1 kJ/mol, ΔE 41 ± 1 kJ/mol
nitric acid: Br.CO[N+](=O)[O-], barrier 263 ± 2 kJ/mol, ΔE 19 ± 2 kJ/mol
methyl vinyl ether: CCC(Br)OC, barrier 264 ± 2 kJ/mol, ΔE -111 ± 2 kJ/mol
boron trifluoride: F.FB(F)CBr, barrier 267 ± 2 kJ/mol, ΔE 136 ± 2 kJ/mol
hydrogen chloride: Br.CCl, barrier 273 ± 1 kJ/mol, ΔE 11 ± 1 kJ/mol
silane: C.[SiH3]Br, barrier 295 ± 2 kJ/mol, ΔE -155 ± 1 kJ/mol
performic acid: COC(Br)OO, barrier 307 ± 2 kJ/mol, ΔE 40 ± 2 kJ/mol